[R]N(CF)C(=O)O (loss of carbon dioxide): computed barriers for 6 substituents R (gas phase, electronic energies; products apart; closed-shell steps only; lowest routes found; ±3 kJ/mol)

R = methoxycarbonyl: COC(=O)N(CF)C(=O)O → COC(=O)NCF.O=C=O

barrier relative to R = H, reaction energy (kJ/mol)
R = dihydroxyboryl, 31, 13
R = methoxycarbonyl, 12, -21
R = 4-methoxyphenyl, -12, -3
R = mercapto, -13, -14
R = tert-butyl, -27, -5
R = H, 0, 2
(R = H: 204 kJ/mol)